Calculated reaction energies (gas phase, no zero-point energy; products apart; closed-shell steps only; machine-learned potential, ±0.6 kcal/mol)

Reactions of CCC1=C([C@H](C)N)[C@](C)(O)C1

| product | reaction energy (kcal/mol) |
|---|---|
| C=C(CC)/C(=C(\C)O)C(C)N | -9 |
| C=C1CC(CC)=C1C(C)N.O | 17 |
| CCC1=C([C@H](C)N)[C@](C)([OH2+])[CH-]1 | 70 |
| CC[C@@H]1C[C@@]2(C)O[C@@]12[C@H](C)N | 10 |
| CC=C=C(C(C)N)C(C)(C)O | 6 |
| C.CCC1=C(C(C)N)C(=O)C1 | 6 |

Reactions of C=C(CC)C(S)S

| product | reaction energy (kcal/mol) |
|---|---|
| C=C(C=S)CC.S | 13 |
| CC[C@]1(C)S[C@@H]1S | -6 |
| CC/C(=C\S)CS | -2 |
| CC[C@]1(S)C[C@@H]1S | 5 |
| CCC1=CC1S.S | 47 |
| C=C(CC)C(=S)S.[H][H] | 23 |

Reactions of CC(=O)C(Cl)OCCO

| product | reaction energy (kcal/mol) |
|---|---|
| C/C(O)=C\Cl.O=CCO | 16 |
| C=CO.CC(=O)C(O)Cl | 8 |
| C/C(O)=C(/Cl)OCCO | 8 |
| C=C(O)C(Cl)OCCO | 8 |
| CC(=O)OCCOCCl | -13 |
| C/C(O)=C(\Cl)OCCO | 12 |
| C=COC(Cl)C(C)=O.O | 11 |
| C[C@H]1O[C@@H]1Cl.O=CCO | 29 |
| C=O.COC(Cl)C(C)=O | 19 |

Reactions of CC1=C(C)C(Br)=C(F)C1

| product | reaction energy (kcal/mol) |
|---|---|
| CC1=C(Br)C(F)=CC1C | 0 |
| CC1=CC(F)C(Br)=C1C | 1 |
| C=C1CC(F)C(Br)=C1C | -3 |